Calculated reactions, lowest barriers found (gas phase, electronic energies; products apart; closed-shell steps only)

reactant: C=C(CS)OC/C=C(/C)F
product: C=CC(C)(F)CC(=O)CS
barrier: 149 ± 3 kJ/mol
reaction energy: -74 ± 3 kJ/mol

reactant: C=C(CS)OC/C=C(/C)F
product: C/C(F)=C/COC1(C)CS1
barrier: 192 ± 3 kJ/mol
reaction energy: -7 ± 3 kJ/mol

reactant: C=C(CS)OC/C=C(/C)F
product: C=C=C(C)F.CC(=O)CS
barrier: 243 ± 3 kJ/mol
reaction energy: +85 ± 3 kJ/mol

reactant: C=C(CS)OC/C=C(/C)F
product: C=CC(C)(F)OC(=C)CS
barrier: 253 ± 3 kJ/mol
reaction energy: -12 ± 3 kJ/mol

reactant: C=C(CS)OC/C=C(/C)F
product: C#CCS.C/C(F)=C/CO
barrier: 348 ± 3 kJ/mol
reaction energy: +151 ± 3 kJ/mol

reactant: C[C@H]1CCOC[C@@]1(N)Cl
product: CC1CCOCC1=N.Cl
barrier: 100 ± 3 kJ/mol
reaction energy: +77 ± 3 kJ/mol

reactant: C[C@H]1CCOC[C@@]1(N)Cl
product: C[C@]1(Cl)CCOC[C@H]1N
barrier: 214 ± 3 kJ/mol
reaction energy: +7 ± 3 kJ/mol

reactant: C[C@H]1CCOC[C@@]1(N)Cl
product: CC1=C(N)COCC1.Cl
barrier: 322 ± 3 kJ/mol
reaction energy: +82 ± 3 kJ/mol

reactant: C[C@H]1CCOC[C@@]1(N)Cl
product: C=C[C@H](C)[C@](N)(Cl)CO
barrier: 345 ± 3 kJ/mol
reaction energy: +45 ± 3 kJ/mol

reactant: C/C(N)=C(/N)C=S
product: C[C@]1(N)C(=N)[C@H]1S
barrier: 186 ± 2 kJ/mol
reaction energy: +152 ± 2 kJ/mol

reactant: C/C(N)=C(/N)C=S
product: CC(=N)/C(N)=C/S
barrier: 286 ± 2 kJ/mol
reaction energy: +13 ± 2 kJ/mol

reactant: C/C(N)=C(/N)C=S
product: N[C@H]1C[C@]1(N)C=S
barrier: 308 ± 9 kJ/mol
reaction energy: +99 ± 2 kJ/mol

reactant: C#CC(CCN)C(=C=O)CC
product: C#CC(C#CO)CCN.C=C
barrier: 303 ± 3 kJ/mol
reaction energy: +244 ± 3 kJ/mol

reactant: C#CC(CCN)C(=C=O)CC
product: C=C1CCC(=C=O)C1CCN
barrier: 342 ± 3 kJ/mol
reaction energy: -123 ± 3 kJ/mol

reactant: CC(C=N)OC#CS
product: C=CC=N.O=C=CS
barrier: 113 ± 2 kJ/mol
reaction energy: -66 ± 2 kJ/mol

reactant: CC(C=N)OC#CS
product: CC(C=N)[O+]=C=C[S-]
barrier: 183 ± 2 kJ/mol
reaction energy: +75 ± 2 kJ/mol

reactant: CCS/C(C)=N/C
product: C=C.CNC(C)=S
barrier: 195 ± 2 kJ/mol
reaction energy: +60 ± 2 kJ/mol

reactant: CCS/C(C)=N/C
product: CCN(C)C(C)=S
barrier: 255 ± 2 kJ/mol
reaction energy: -25 ± 2 kJ/mol

reactant: CCS/C(C)=N/C
product: C/N=C(\C)S.C=C
barrier: 317 ± 2 kJ/mol
reaction energy: +116 ± 2 kJ/mol

reactant: C[C@H]1CC[C@]2(C)ON12
product: CC(=O)N1CCC1C
barrier: 193 ± 9 kJ/mol
reaction energy: -142 ± 2 kJ/mol

reactant: C[C@H]1CC[C@]2(C)ON12
product: CC1=NC(C)(O)CC1
barrier: 198 ± 9 kJ/mol
reaction energy: -188 ± 2 kJ/mol

reactant: C[C@H]1CC[C@]2(C)ON12
product: CC1=CCC(C)N1O
barrier: 271 ± 2 kJ/mol
reaction energy: -3 ± 2 kJ/mol

reactant: C[C@H]1CC[C@]2(C)ON12
product: C=C1CCC(C)N1O
barrier: 278 ± 2 kJ/mol
reaction energy: +6 ± 2 kJ/mol

reactant: CC1(Cl)NN2[BH2-][S+]21
product: CC1(Cl)[NH+]=N[BH2-]S1
barrier: 16 ± 2 kJ/mol
reaction energy: -127 ± 2 kJ/mol

reactant: CC1(Cl)NN2[BH2-][S+]21
product: C/C(Cl)=[NH+]\N1[BH2-]S1
barrier: 100 ± 2 kJ/mol
reaction energy: -15 ± 2 kJ/mol